[3,3] sigmatropic shift: 12 computed examples (gas phase, no zero-point energy; closed-shell steps only)

barrier, reaction energy in eV
CC(=O)C1CCCC(=S)O1>>C/C1=C/CCCC(=O)SO1  2.10 ± 0.03  +0.71 ± 0.03
C=C1CN(C(C)=S)O1>>C=C1CSC(C)=NO1  1.84 ± 0.02  -0.86 ± 0.02
C=C1C(=C=S)CC1(C)C=O>>C=C=C1CC(C)=COC1=S  2.40 ± 0.09  -0.26 ± 0.03
C=C1PC2=CCN2C1=C>>C=C=C1CC2CN=C2P1  3.16 ± 0.03  +0.34 ± 0.03
C=C1OC(F)(C=S)OC1=O>>O=C1CSC=C(F)OC1=O  1.49 ± 0.03  +0.10 ± 0.03
C=C(O)[C@@]1(Br)OC(Cl)=N[C@@H]1O>>O/C=N/C1(Cl)CC(O)=C(Br)O1  2.86 ± 0.03  -0.02 ± 0.03
C=CCN1C=CCCO1>>C=CCC1C=NOCC1  1.56 ± 0.03  -0.52 ± 0.03
O=C(F)CC1(NO)C=C1F>>C=C(F)OC1C(F)=C1NO  2.34 ± 0.03  +1.40 ± 0.03
C=C=NC(=S)C(=C)Cl>>N#CCCC(Cl)=C=S  1.51 ± 0.02  -0.88 ± 0.02
C=C(O)[C@@]1(Br)OC(Cl)=N[C@@H]1O>>O=C(Cl)N1CC(O)=C(Br)C1O  2.05 ± 0.03  -1.16 ± 0.03
CC#C[C@@H](/C=C/Cl)[C@H](N)C=N>>CC(=C=C/C=C/Cl)N/C=C\N  1.61 ± 0.03  +0.01 ± 0.03
C=CN(C)N(C)C(=C)C>>C/N=C\CC/C(C)=N/C  1.42 ± 0.03  -1.13 ± 0.03